Calculated reactions, lowest barriers found (gas phase, electronic energies; products apart; closed-shell steps only)

reaction, reaction energy, barrier (eV)
C[C@H]1CCS[C@@H](C)C1 -> C/C=C/C(C)CCS | 0.94 ± 0.02 | 3.38 ± 0.03
C[C@H]1CCS[C@@H](C)C1 -> C=C[C@H](C)C[C@H](C)S | 0.97 ± 0.02 | 3.56 ± 0.09
C[C@H]1CCS[C@@H](C)C1 -> C[C@H]1C[C@@H](C)[C@H](C)S1 | 0.02 ± 0.02 | 4.16 ± 0.02
C[C@H]1CCS[C@@H](C)C1 -> C=CCC(C)CCS | 1.05 ± 0.02 | 4.22 ± 0.03
C[C@H]1CCS[C@@H](C)C1 -> C=CCCSC(C)C | 1.05 ± 0.02 | 4.94 ± 0.02
C=NO[C@]1(P)C[C@@H]1C -> CC1CC1=P.CN=O | 1.51 ± 0.02 | 2.49 ± 0.02
C=NO[C@]1(P)C[C@@H]1C -> C=NOC(=P)CCC | -0.48 ± 0.02 | 2.65 ± 0.09
C=NO[C@]1(P)C[C@@H]1C -> C=NO.CC1CC1=P | 0.95 ± 0.02 | 2.70 ± 0.02
C=NO[C@]1(P)C[C@@H]1C -> C[C@H]1C[C@@]12ONCP2 | -0.37 ± 0.02 | 3.58 ± 0.02
N=C(C[N+](=O)[O-])OCCl -> C=[N+]([O-])O.N#COCCl | 1.73 ± 0.03 | 2.39 ± 0.03
N=C(C[N+](=O)[O-])OCCl -> N=C(/C=[N+](\[O-])O)OCCl | 0.31 ± 0.03 | 2.67 ± 0.03
N=C(C[N+](=O)[O-])OCCl -> N=C(CON=O)OCCl | -0.04 ± 0.03 | 2.90 ± 0.03
N=C(C[N+](=O)[O-])OCCl -> C=[N+]([O-])OC(=N)OCCl | 0.88 ± 0.03 | 3.26 ± 0.03